Isomers by computed energy, kcal/mol (gas phase, no zero-point energy; best shapes found)

C/N=[N+](/C)[S-]  0.0
CN=S=NC  2.9 ± 0.4
C/N=[N+](\C)[S-]  12.4 ± 0.4
CN1SN1C  22.3 ± 0.4

CS(=O)(=O)CC(CC=O)CC(=O)O  0.0
CS(=O)(=O)CC(C=C(O)O)CC=O  26.9 ± 0.9
CS(=O)(O)=CC(CC=O)CC(=O)O  40.5 ± 0.9
CS1(=O)=CC(CC=O)CC(O)(O)O1  55.6 ± 0.9

O=CCC(C=O)CCF  0.0
OC1CC(CCF)=CO1  0.8 ± 0.6
O[C@H]1OC=C[C@H]1CCF  2.3 ± 0.6
O=CC(/C=C\O)CCF  5.3 ± 0.6
O=C[C@H]1[C@H](O)[C@@H]1CCF  14.6 ± 0.6

C=C(CF)C(Cl)CN  0.0
NC[C@H](Cl)[C@H]1C[C@H]1F  7.1 ± 0.6
C=C(CF)[C-](Cl)C[NH3+]  56.2 ± 0.6

C=C(C)/C(O)=C(\C)OCF  0.0
C=C(OCF)C(O)=C(C)C  2.4 ± 0.7
CC1=C(O)C(C)(OCF)C1  3.6 ± 0.7

C=C/C=C1/CC=CC1=O  0.0
C=c1cc2c(o1)=CCC2  3.4 ± 0.4
C=C1CC2=CCC=C2O1  9.4 ± 0.4
C=C1CC2=C(C=CC2)O1  12.4 ± 0.4
C=C1CC2C=CC=C2O1  13.1 ± 0.4

COC(=O)CCCC=O  0.0
COC(=O)CC/C=C\O  9.3 ± 0.4
COC(=O)CC/C=C/O  9.4 ± 0.4
COC1(O)CCC=CO1  13.2 ± 0.4
CO/C(O)=C\CCC=O  29.8 ± 0.4

CC(CC=O)S(C)(=O)=O  0.0
C=S1(=O)OC(O)CC1C  38.9 ± 0.6
CC(CC=O)=S(C)(=O)O  44.8 ± 0.6
CC1=S(C)(=O)OC(O)C1  44.9 ± 0.7
C=S(=O)(O)C(C)CC=O  45.5 ± 0.6
COS(C)(=O)=CCC=O  57.8 ± 0.6

CC(=O)CCC(CC=O)OC(C)=O  0.0
CC(=O)CCC(/C=C/O)OC(C)=O  9.9 ± 0.5
CC(=O)CC[C@H]1C=CO[C@](C)(O)O1  14.1 ± 0.5
C=C(O)CCC(CC=O)OC(C)=O  14.1 ± 0.5

C=C1CC(C)CC1=O  0.0
C=C1CC(C)C=CO1  15.7 ± 0.3
C#CCC(C)CC=O  36.0 ± 0.3
C#CCC(C)/C=C/O  45.1 ± 0.3
CC1C=C=COCC1  50.8 ± 0.3
C[C@H]1C=C=C[C@@H](O)C1  54.1 ± 0.3